[R]C=CN(C)C with ethanol (addition): calculated barriers for 7 substituents R (gas phase, no zero-point energy; relative to separate molecules; closed-shell steps only; lowest routes found; machine-learned potential, ±0.7 kcal/mol)

R = ethyl: CC/C=C/N(C)C.CCO → CCOC(CC)CN(C)C

| R | barrier (kcal/mol) | reaction energy (kcal/mol) |
|---|---|---|
| chloro | 62.8 | -16.0 |
| fluoromethyl | 65.0 | -9.9 |
| carboxy | 73.3 | -1.9 |
| ethyl | 61.2 | -12.2 |
| dimethylphosphino | 63.8 | -5.2 |
| methyl | 60.8 | -12.3 |
| trifluoromethyl | 67.7 | -8.1 |